Computed reactions and barriers (gas phase, electronic energies; products apart; closed-shell steps only; machine-learned potential)

reactant: CS([CH2:1]C(=O)OCBr)=[O:2]
product: C[S+](/[CH:1]=C(/[O-])OCBr)[OH:2]
bonds: broken C1–H3; formed O2–H3
barrier: 174 ± 3 kJ/mol
reaction energy: +73 ± 3 kJ/mol

reactant: CS(=O)C[C:1](=O)[O:2][CH2:3][Br:4]
product: CS(=O)C[C:1](=O)[Br:4].[O:2]=[CH2:3]
bonds: broken C1–O2, C3–Br4; formed C1–Br4
barrier: 192 ± 3 kJ/mol
reaction energy: +102 ± 3 kJ/mol

reactant: O=[S:3]([CH2:1]C(OCBr)=[O:2])[CH3:4]
product: BrCOC(=[CH2:1])[OH:2].O=[S:3]=[CH2:4]
bonds: broken C1–S3, C4–H5; formed O2–H5
barrier: 214 ± 3 kJ/mol
reaction energy: +159 ± 3 kJ/mol

reactant: CS([CH2:1][C:2](=O)OCBr)=[O:3]
product: C[S+]([CH2-:1])[O:3][C:2](=O)OCBr
bonds: broken C1–C2; formed C2–O3
barrier: 221 ± 3 kJ/mol
reaction energy: +69 ± 3 kJ/mol

reactant: O=C(CS([CH3:1])=[O:2])OCBr
product: O=C(C[S+]([CH2-:1])[OH:2])OCBr
bonds: broken C1–H3; formed O2–H3
barrier: 221 ± 3 kJ/mol
reaction energy: +124 ± 3 kJ/mol

reactant: BrCO[C:1](CS([CH3:3])=[O:4])=[O:2]
product: BrCO[C:1]1([OH:2])C[S+]([CH2-:3])[O:4]1
bonds: broken C3–H5; formed C1–O4, O2–H5
barrier: 256 ± 3 kJ/mol
reaction energy: +147 ± 3 kJ/mol

* * *

reactant: C#C[CH2:3][c:2]1oc(CN)c[cH:1]1
product: C#C[C@H:3]1[C@@H:1]2C=C(CN)O[C@@H:2]21
bonds: broken C3–H4; formed C1–C3, C2–H4
barrier: 305 ± 9 kJ/mol
reaction energy: +104 ± 3 kJ/mol

reactant: C#C[CH2:3][c:1]1ccc(CN)[o:2]1
product: C#C[CH:3]=[C:1]=C/C=C(/CN)[OH:2]
bonds: broken C1–O2, C3–H4; formed O2–H4
barrier: 349 ± 3 kJ/mol
reaction energy: +141 ± 3 kJ/mol

reactant: C#CCc1cc[c:1]([CH2:2][NH2:3])o1
product: C#CCc1cc[cH:1]o1.[CH2:2]=[NH:3]
bonds: broken C1–C2, N3–H4; formed C1–H4
barrier: 447 ± 3 kJ/mol
reaction energy: +106 ± 3 kJ/mol